FCCCl with 14 partners: lowest calculated barriers found (electronic energies, gas phase; reactants and products apart; closed-shell steps only; machine-learned potential)

| partner | products | barrier (kcal/mol) | reaction energy (kcal/mol) |
|---|---|---|---|
| methylenetrimethylphosphorane | CP(C)(C)(C)C(Cl)CF | 24.9 ± 0.6 | 0.5 ± 0.6 |
| dimethylborane | CB(C)C(Cl)CF.[H][H] | 28.6 ± 0.5 | 1.5 ± 0.5 |
| hydrogen bromide | ClCCBr.F | 45.5 ± 0.3 | -9.0 ± 0.4 |
| phosphaethene | CPC(F)CCl | 47.2 ± 2.0 | -27.8 ± 0.4 |
| cyclopentadiene | FC[C@H](Cl)[C@H]1C=CCC1 | 50.7 ± 0.6 | -21.0 ± 0.6 |
| 1,3-butadiene | C/C=C\CC(Cl)CF | 52.1 ± 2.1 | -23.6 ± 0.6 |
| vinyl alcohol | C=CCl.CC=O.F | 52.6 ± 0.5 | 3.7 ± 0.5 |
| methanol | COCCF.Cl | 58.3 ± 0.4 | 2.1 ± 0.4 |
| water | Cl.OCCF | 59.0 ± 0.4 | 5.1 ± 0.3 |
| boron trifluoride | FB(F)Cl.FCCF | 59.2 ± 0.6 | 21.5 ± 0.6 |
| hydrogen peroxide | F.OOCCCl | 61.0 ± 0.5 | -6.0 ± 0.4 |
| N,N-dimethylvinylamine | C=CF.CC(Cl)N(C)C | 61.1 ± 0.7 | -3.6 ± 0.6 |
| methanethiol | CSCCF.Cl | 61.5 ± 0.4 | -5.4 ± 0.4 |
| hydrogen fluoride | Cl.FCCF | 62.4 ± 0.4 | 6.3 ± 0.3 |